Loss of hydrogen chloride, calculated (gas phase, electronic energies; products apart; closed-shell steps only; ±2 kJ/mol)

(barrier, reaction energy; kJ/mol)
C=CN1CC[C@@H](N=N)[C@H]1Cl>>C=CN1CC[C@H]2N=N[C@H]21.Cl  202  +88
CS[C@@](C)(Br)[C@@H](C)Cl>>C=CC(C)(Br)SC.Cl  259  +79
COC(C=O)CCCl>>C=CC(C=O)OC.Cl  259  +86
CC(F)(Cl)CS>>C/C(F)=C\S.Cl  261  +85
C[C@@](F)(Cl)[C@@H]1C=NO1>>C=C(F)C1C=NO1.Cl  266  +94
CN(N)[C@@H]1OC[C@H]1Cl>>CN(N)C1=CCO1.Cl  309  +95